Isomers by computed energy, kJ/mol (gas phase, electronic energies; best shapes found; ±2 kJ/mol)

O=C[C@@]1(Cl)[BH2-][C@H]1C=[OH+] < BC(O)/C=C(\Cl)C=O < BC(O)/C=C(/Cl)C=O < [OH2+][BH2-]/C=C1/OC=C1Cl < B[C@H](O)[C@H]1OC=C1Cl
0, 33, 42, 110, 144